Calculated reactions, lowest barriers found (electronic energies, gas phase; relative to separate molecules; machine-learned potential, ±0.5 kcal/mol)

C=C/C=C\C1CCC1.C=COC
  CO[C@@H]1CC=C[C@H](C2CCC2)C1   ΔE = -41.0 kcal/mol   barrier 30.2 kcal/mol  ([4+2] cycloaddition)
  CO[C@@H]1CCC=C[C@@H]1C1CCC1   ΔE = -39.6 kcal/mol   barrier 35.0 kcal/mol  ([4+2] cycloaddition)